Isomers by computed energy, kcal/mol (gas phase, electronic energies; best shapes found; ±0.6 kcal/mol)

CC[C@]1(N)C[C@H](C)CO1  0
C[C@H]1CO[C@H](C)[C@@H](N)C1  2
C/C=C(\N)CC(C)CO  11
C/C=C(\[NH3+])[CH-]C(C)CO  77

---

BN/N=N/CC(C)=O  0
[BH3-]NN=[N+]=CC(C)=O  39
[BH3-]N(N=[N+]=C)C(C)=O  44
[BH3-]N=[N+]=NCC(C)=O  49
[BH3-]NN=[N+]1CC(=O)C1  52

---

CC(N)OC(=S)S  0
C[C@H]1NS[C@H](S)O1  13
CC(O)NSC=S  14
CC(NS)OC=S  19
C=COC(S)SN  34

---

Cc1ccsc1OCO  0
C=C1OCOC(=S)C1C  13
C=C1OCOC(S)=C1C  15
C=C=C(C)C(=S)OCO  28
C=C1SC(OCO)=C1C  33

---

Cc1ncoc1C  0
C=C1OCN=C1C  15
[C-]#[N+]/C(C)=C(/C)O  29
Cc1[nH+][c-]oc1C  30
C=C=C(C)/N=C\O  41
C=C=C(C)OC=N  49

---

O=CCC/N=C1/C=CC(C(F)(F)F)=CC1  0
O=CCC/N=C1\C=CC(C(F)(F)F)=CC1  3
FC(F)(F)c1ccc(N2CCCO2)cc1  9

---

CN/C(Br)=N\C=O  0
C/N=C(Br)/N=C\O  4
CO/C=N\C(=N)Br  19

---

C=C(C=C=O)SCF  0
FCOC1=CCC1=S  12
O=C1[C@H]2C[C@@]12SCF  22
C=CC([O-])=C=[S+]CF  41
OC1=C2CC12SCF  56

---

N#Cc1[nH]cc(Br)c1C#N  0
N#CC1=NCC(Br)=C1C#N  18
N#CC1=C(Br)C=NC1C#N  21
[C-]#[N+]c1c(Br)c[nH]c1C#N  24
N#CC1=C(Br)C=NC1=C=N  30

---

OCCCN=C1CCC1  0
C1CC(N2CCCO2)C1  31
[CH-]1CC[NH+](C2CCC2)O1  103